Loss of carbon monoxide, calculated (gas phase, no zero-point energy; products apart, ions in contact; closed-shell steps only; from a machine-learned potential, ±0.02 eV)

reaction energy in eV
COC1CPC1=O | COC1CP1.[C-]#[O+] | 0.31
CC(NCS)C(F)=C=O | C[C@@H]1NCS[C@H]1F.[C-]#[O+] | -1.51
C=C([SiH2]C)C(=O)[SiH2]C | C=C([SiH2]C)[SiH2]C.[C-]#[O+] | -0.02
CC(=O)OC/[O+]=C(/C)O | COC/[O+]=C(/C)O.[C-]#[O+] | 1.23
C=C(OC=O)OC(C)CC | CCC(C)OC(C)=O.[C-]#[O+] | -0.96